Loss of acetic acid: 6 computed examples (electronic energies, gas phase; products apart; closed-shell steps only; machine-learned potential, ±0.3 kcal/mol)

(reaction energy, barrier; kcal/mol)
CC(=O)OC(C)(C)O>>CC(=O)O.CC(C)=O  +9.8  18.4
C=C(C)OC(C)=O>>C#CC.CC(=O)O  +26.5  56.7
C=C(C)OC(C)=O>>C=C=C.CC(=O)O  +27.9  60.2
C/C=C/OC(C)=O>>C#CC.CC(=O)O  +25.7  62.0
CC(=O)O/C(C)=C\F>>C=C=CF.CC(=O)O  +29.8  63.4
CC(=O)O/C(C)=C\C1CC1>>C=C=CC1CC1.CC(=O)O  +28.6  63.9